Lowest calculated barriers found (gas phase, electronic energies; products apart; closed-shell steps only; ±0.5 kcal/mol)

reaction, reaction energy, barrier (kcal/mol)
Cc1cc(=O)cco1 >> C#C.CC(=O)C=C=O  57  81
Cc1cc(=O)cco1 >> C=C1OC[C@H]2C(=O)[C@@H]12  47  95
Cc1cc(=O)cco1 >> C=C1C=C(O)C=CO1  20  105